Ring closure (ring of 5), calculated barrier and reaction energy (gas phase, electronic energies; closed-shell steps only)

(barrier, reaction energy; kcal/mol)
- N[C@]1(O)[C@H](F)[C@]1(Cl)[C@H](S)C=S → O[C@]12[NH2+][C@H]([S-])[C@@H](S)[C@@]1(Cl)[C@H]2F: 18.1 ± 0.8, +17.3 ± 0.8
- C#CN(C(=C)OC)C(C)C → COC1=[N+](C(C)C)[C-]=CC1: 39.8 ± 0.7, +5.2 ± 0.7
- C=C(C)CC#[N+]C(C)(C)C → C[C+]1C[C]N(C(C)(C)C)C1: 67.2 ± 0.7, +54.4 ± 0.7
- CC(=S)C(=O)C(F)=C=O → CC1=[S+]C([O-])=C(F)C1=O: 70.3 ± 2.1, -7.0 ± 0.6